Calculated barriers (electronic energies, gas phase; relative to separate molecules; closed-shell steps only)

reaction, barrier (kJ/mol)
C=C(C)/C(F)=C/C -> CC1=C(F)C(C)C1 | 187 ± 2
C=C(C)/C(F)=C/C -> C=CC(F)=C(C)C | 322 ± 2
C=C(C)/C(F)=C/C -> C=C(C)/C=C(/C)F | 426 ± 2
CCC(NO)/C(C)=C(\O)NC -> CCC(=N)/C(C)=C(\O)NC.O | 248 ± 3
CCC(NO)/C(C)=C(\O)NC -> CCNC(O)/C(C)=C(\O)NC | 298 ± 3
C[C@@H](N)[C@@H](C)[C@](C)(S)CO -> C=C(CO)[C@H](C)[C@@H](C)N.S | 278 ± 3
C[C@@H](N)[C@@H](C)[C@](C)(S)CO -> CC(=S)CO.CCC(C)N | 289 ± 3
C[C@@H](N)[C@@H](C)[C@](C)(S)CO -> C[C@@H]([C@@H](CO)CS)[C@@H](C)N | 333 ± 3
C[C@@H](N)[C@@H](C)[C@](C)(S)CO -> C=O.C[C@H]([C@@H](C)N)[C@H](C)S | 394 ± 3
C[C@@H](N)[C@@H](C)[C@](C)(S)CO -> CC=N.CCC(C)(S)CO | 429 ± 3
C=CN(C)CO.N=C=C=C=S -> C/C=[N+](/C)CO.N#CC#C[S-] | 16 ± 3
C=CN(C)CO.N=C=C=C=S -> CN(CO)C1CSC#CC1=N | 135 ± 3
C=CN(C)CO.N=C=C=C=S -> C=CN(C)COC(=N)C#CS | 177 ± 3
CC1COC=C1Cl -> C[C@H]1C[C@@]1(Cl)C=O | 227 ± 9
CC1COC=C1Cl -> CC(C)=C(Cl)C=O | 271 ± 2
CC1COC=C1Cl -> C[C@H]1CO[C][C@H]1Cl | 286 ± 2
CC1COC=C1Cl -> CC/C=C(/Cl)C=O | 303 ± 2
CC1COC=C1Cl -> ClC1=COCCC1 | 554 ± 2
CCC(N)=C(C)C -> C=C(C)/C(N)=C\C.[H][H] | 297 ± 2
CCC(N)=C(C)C -> CCC(=N)C(C)C | 313 ± 2
CCC(N)=C(C)C -> C/C=C(\[NH3+])[C-](C)C | 325 ± 2
C/C=C(\N)P.OC1(Cl)BS1 -> C/C=C(/P)[NH2+]C(O)(Cl)B[S-] | 35 ± 3
CCCSC/C=C(/C)N -> C=CC(C)=N.CCCS | 146 ± 3
CCCSC/C=C(/C)N -> C=CC(C)(N)SCCC | 220 ± 9
CCCSC/C=C(/C)N -> CCCSCCC(C)=N | 280 ± 3
CCCSC/C=C(/C)N -> C[C@H]1CSCC[C@]1(C)N | 357 ± 9